Calculated reaction path (gas phase, electronic energies; ±0.7 kcal/mol)

CS(=O)(=O)CC(=O)/C=C\F → C=S(C)(=O)OC(F)C=C=O ([3,3] sigmatropic shift)

Start (Å)
C -2.282 1.290 -0.319
C -1.171 1.759 -0.881
C 0.222 1.596 -0.427
O 1.082 2.356 -0.818
C 0.601 0.460 0.509
F -2.297 0.565 0.801
S 0.617 -1.097 -0.380
C 1.302 -2.201 0.815
O 1.544 -0.971 -1.462
O -0.735 -1.496 -0.632
H -3.276 1.471 -0.699
H -1.295 2.381 -1.755
H 1.615 0.640 0.856
H -0.098 0.351 1.335
H 0.665 -2.219 1.695
H 1.308 -3.178 0.335
H 2.315 -1.891 1.054

Saddle point (Å), 57.0 kcal/mol above the start
C 1.154 -0.290 1.355
C 0.929 -1.719 1.060
C 0.614 -2.311 -0.092
O 0.422 -3.150 -0.874
C -0.499 -0.518 -1.232
F 2.323 0.179 0.806
S -0.174 0.912 -0.553
C -1.559 1.954 -0.197
O 0.834 1.689 -1.201
O 0.128 0.641 0.993
H 1.225 -0.155 2.429
H 1.262 -2.416 1.818
H -1.393 -1.014 -0.881
H -0.207 -0.584 -2.267
H -2.324 1.367 0.302
H -1.911 2.313 -1.160
H -1.223 2.776 0.428

Product (Å), 54.6 kcal/mol from the start
C 1.308 -0.290 1.136
C 0.656 -1.638 1.195
C 0.774 -2.498 0.208
O 0.880 -3.258 -0.659
C -0.520 -0.176 -1.566
F 2.270 -0.295 0.157
S -0.178 1.061 -0.624
C -1.680 1.716 0.018
O 0.695 2.070 -1.143
O 0.433 0.781 0.930
H 1.792 -0.061 2.084
H 0.087 -1.926 2.063
H -1.305 -0.843 -1.246
H 0.270 -0.496 -2.225
H -2.284 0.896 0.395
H -2.173 2.221 -0.805
H -1.423 2.405 0.816

Bond lengths, start to saddle to product (Å; atoms in order): C3–C5 1.52, 2.40, 3.20; C1–O10 3.20, 1.43, 1.40


O=C(/C=C/CCO)CF → C=CCC(=O)CF.C=O (loss of formaldehyde)

Start (Å)
C -0.550 -0.169 -0.118
C 0.042 -0.779 0.917
C 1.167 -1.732 0.800
O 1.666 -2.235 1.781
C 1.676 -2.065 -0.593
C -1.658 0.824 0.011
C -1.165 2.233 -0.306
O -0.229 2.696 0.647
F 2.710 -2.954 -0.525
H -0.192 -0.355 -1.127
H -0.296 -0.606 1.931
H 0.871 -2.505 -1.185
H 2.024 -1.158 -1.091
H -2.061 0.808 1.024
H -2.462 0.569 -0.684
H -1.997 2.932 -0.273
H -0.742 2.261 -1.317
H 0.483 2.055 0.704

Saddle point (Å), 47.5 kcal/mol above the start
C -0.913 -0.410 -0.179
C 0.006 -0.472 0.902
C 1.232 -1.319 0.847
O 1.730 -1.789 1.840
C 1.865 -1.518 -0.520
C -1.995 0.441 -0.112
C -0.868 2.117 -0.270
O 0.128 2.045 0.527
F 3.036 -2.212 -0.417
H -0.612 -0.770 -1.157
H -0.418 -0.434 1.901
H 1.187 -2.077 -1.170
H 2.064 -0.545 -0.975
H -2.407 0.677 0.861
H -2.673 0.520 -0.949
H -1.728 2.712 0.039
H -0.692 2.081 -1.347
H 0.346 0.770 0.772

Product (Å), 20.2 kcal/mol from the start
C -0.799 -0.235 -0.217
C 0.123 -0.208 0.964
C 1.087 -1.379 1.033
O 1.314 -1.969 2.058
C 1.774 -1.749 -0.267
C -2.122 -0.364 -0.119
C -0.681 2.974 -0.650
O 0.467 2.815 -0.317
F 2.716 -2.718 -0.074
H -0.350 -0.131 -1.199
H -0.436 -0.199 1.897
H 1.029 -2.113 -0.977
H 2.252 -0.863 -0.692
H -2.605 -0.465 0.844
H -2.751 -0.381 -0.997
H -1.445 3.326 0.060
H -1.018 2.776 -1.678
H 0.733 0.701 0.924

Changing bonds at start, saddle and product (Å; atoms numbered as listed): C6–C7 1.53, 2.03, 3.68; O8–H18 0.96, 1.32, 2.47; C2–H18 2.88, 1.29, 1.09


C=C(CSC)C(O)(S)NC → C=C(CSC)C(=O)NC.S (loss of hydrogen sulfide)

Start (Å)
C 1.945 0.760 0.297
C 0.793 0.283 -0.169
C 0.679 -0.969 -1.008
S 2.040 -2.143 -0.885
C 1.764 -2.710 0.801
C -0.509 1.009 0.108
O -0.309 2.266 0.693
S -1.499 -0.055 1.337
N -1.233 1.208 -1.102
C -2.560 1.789 -0.961
H 1.974 1.686 0.848
H 2.867 0.225 0.112
H -0.246 -1.497 -0.763
H 0.633 -0.700 -2.065
H 1.888 -1.892 1.508
H 2.507 -3.476 1.007
H 0.769 -3.141 0.899
H -0.545 2.197 1.620
H -0.423 -0.465 2.018
H -1.265 0.355 -1.639
H -2.993 1.907 -1.951
H -2.471 2.770 -0.504
H -3.238 1.178 -0.354

Saddle point (Å), 14.9 kcal/mol above the start
C 1.947 0.798 0.295
C 0.820 0.352 -0.269
C 0.682 -0.931 -1.050
S 2.009 -2.126 -0.836
C 1.679 -2.629 0.863
C -0.380 1.194 -0.170
O -0.504 2.129 0.749
S -1.419 -0.307 1.880
N -1.241 1.211 -1.160
C -2.524 1.892 -1.063
H 1.957 1.737 0.827
H 2.854 0.216 0.224
H -0.264 -1.403 -0.771
H 0.665 -0.728 -2.126
H 1.846 -1.806 1.554
H 2.374 -3.434 1.087
H 0.658 -2.988 0.962
H -0.708 1.547 1.570
H -0.256 -0.831 2.283
H -1.118 0.525 -1.886
H -3.009 1.849 -2.032
H -2.368 2.924 -0.773
H -3.137 1.394 -0.312

Product (Å), -14.3 kcal/mol from the start
C 1.950 0.811 0.271
C 0.844 0.428 -0.369
C 0.720 -0.840 -1.180
S 2.035 -2.054 -0.970
C 1.679 -2.580 0.714
C -0.352 1.330 -0.263
O -0.458 2.176 0.616
S -1.394 -0.498 2.611
N -1.312 1.166 -1.201
C -2.515 1.970 -1.178
H 1.943 1.734 0.829
H 2.850 0.214 0.232
H -0.228 -1.331 -0.948
H 0.720 -0.612 -2.249
H 1.828 -1.764 1.418
H 2.373 -3.385 0.944
H 0.660 -2.951 0.790
H -0.926 0.691 2.202
H -0.183 -0.911 2.995
H -1.209 0.453 -1.899
H -2.990 1.925 -2.154
H -2.254 2.999 -0.946
H -3.214 1.615 -0.421

Bond lengths, start to saddle to product (Å; atoms in order): C6–S8 1.90, 2.75, 3.56; O7–H18 0.96, 1.03, 2.22; S8–H18 2.46, 2.01, 1.34